Computed reactant, transition state and product (gas phase, electronic energies; ±0.4 kcal/mol)

C#CCc1cccc([O-])c1 → C#CCc1[c-]c(O)ccc1 ([1,3] hydrogen shift)

Reactant (Å):
C -1.4 0.4 2.1
C 0.0 0.3 2.1
C 0.7 0.2 0.9
C -0.0 0.3 -0.3
C -1.4 0.4 -0.3
C -2.2 0.5 0.9
O -3.4 0.6 0.9
C 0.7 0.3 -1.6
C 1.6 -0.9 -1.8
C 2.2 -1.9 -2.0
H -1.9 0.4 3.1
H 0.5 0.2 3.0
H 1.8 0.1 0.9
H -1.9 0.5 -1.2
H 1.4 1.2 -1.7
H 0.0 0.4 -2.4
H 2.8 -2.7 -2.1

Transition state (Å), 54.9 kcal/mol above it:
C -1.4 0.4 2.1
C 0.0 0.3 2.1
C 0.7 0.2 0.9
C 0.0 0.3 -0.4
C -1.4 0.4 -0.4
C -2.0 0.5 0.9
O -3.3 0.6 0.6
C 0.8 0.3 -1.7
C 1.6 -0.9 -1.8
C 2.3 -1.9 -2.0
H -1.9 0.4 3.1
H 0.6 0.2 3.0
H 1.8 0.1 0.9
H -2.8 0.6 -0.6
H 1.4 1.2 -1.7
H 0.1 0.4 -2.5
H 2.9 -2.7 -2.1

Product (Å), at 34.8 kcal/mol:
C -1.4 0.3 2.0
C -0.1 -0.1 2.0
C 0.6 -0.2 0.8
C -0.0 0.2 -0.4
C -1.4 0.6 -0.5
C -2.0 0.6 0.7
O -3.3 1.1 0.7
C 0.8 0.1 -1.7
C 2.0 -0.7 -1.7
C 3.0 -1.3 -1.7
H -2.0 0.4 2.9
H 0.4 -0.3 2.9
H 1.6 -0.5 0.8
H -3.5 1.2 -0.2
H 1.0 1.1 -2.0
H 0.1 -0.3 -2.5
H 3.9 -1.9 -1.7

Changing bonds at start, saddle and product (Å; atoms numbered as listed): C5-H14 1.09, 1.46, 2.24; O7-H14 2.62, 1.29, 0.97